Substituent effects on [R]C(CO)CCN (loss of formaldehyde), calculated (gas phase, electronic energies; products apart; closed-shell steps only; lowest routes found; from a machine-learned potential, ±2 kJ/mol)

R = trimethylsilyl: C[Si](C)(C)C(CO)CCN → C=O.C[Si](C)(C)CCCN

barrier, reaction energy (kJ/mol)
R = trimethylsilyl, 359, 73
R = H, 380, 76
R = hydroxymethyl, 383, 90
R = ethyl, 393, 75
R = 2-oxopropyl, 417, 84